Addition, calculated (gas phase, no zero-point energy; relative to separate molecules; closed-shell steps only; machine-learned potential)

(barrier, reaction energy; kJ/mol)
CCO.CCOC(C)=O>>CCOC(C)(O)OCC  167 ± 2  3 ± 2
C/C(Br)=C/N.N=CSN=C=O>>CC(Br)(C=N)/C(O)=N\SC=N  120 ± 3  -19 ± 3
Cc1ccoc1O.FC1=NN2CC12>>Cc1ccoc1O[C@]1(F)NN2C[C@H]21  152 ± 4  -95 ± 4
CN(C)C.COC(=O)C[SiH3]>>COC(O)(C[SiH3])CN(C)C  346 ± 3  0 ± 3
C=CC(=C)C.CC(=O)OC[SiH3]>>C=CC(C)COC(=C)OC[SiH3]  240 ± 3  80 ± 3
COC(=O)CCCl.CS>>COC(CCCl)OSC  371 ± 9  90 ± 3
C=CCCOC(C)=O.C=COC>>C=CCCOC(=C)OC(C)OC  193 ± 2  37 ± 2
C=CO.COC(=O)CO>>CO/C(=C\O)OCCO  232 ± 2  70 ± 2
C=[N+](C)[O-].CC(=O)OCN>>CC(=O)OCNCN(C)O  117 ± 3  -57 ± 3
C=C/C=C/OC.COC(=O)COC(C)=O>>C=C(OCC(=O)OC)OC(/C=C/C)OC  242 ± 3  67 ± 3